[R]C1=CCC1 with hydroxylamine (addition): calculated barriers for 5 substituents R (gas phase, electronic energies; relative to separate molecules; closed-shell steps only; lowest routes found; machine-learned potential)

R = fluoromethyl: FCC1=CCC1.NO → ONC1(CF)CCC1

barrier, reaction energy (kcal/mol)
R = difluoromethyl, 48.8 ± 0.6, -28.4 ± 0.6
R = carboxy, 47.3 ± 2.1, -24.8 ± 0.6
R = chloro, 48.0 ± 0.5, -29.4 ± 0.5
R = isopropyl, 51.9 ± 0.6, -23.5 ± 0.6
R = fluoromethyl, 50.9 ± 0.6, -26.9 ± 0.6